Computed reactant, transition state and product (gas phase, no zero-point energy; machine-learned potential, ±0.6 kcal/mol)

C=N/C(=C/OCO)CC → CCC1=NCC1OCO (ring closure (ring of 4))

20
reactant, positions in Å
C 2.330 1.564 -0.372
N 1.085 1.811 -0.460
C 0.176 0.758 -0.232
C 0.282 0.010 0.875
O -0.568 -1.031 1.124
C -0.928 -1.143 2.493
O -1.562 -2.354 2.690
C -0.904 0.608 -1.256
C -0.378 0.010 -2.560
H 2.719 0.561 -0.192
H 3.033 2.381 -0.487
H 1.039 0.209 1.626
H -1.642 -0.364 2.756
H -0.020 -1.044 3.101
H -0.943 -3.056 2.476
H -1.693 -0.019 -0.849
H -1.316 1.600 -1.449
H -0.002 -0.999 -2.392
H 0.432 0.613 -2.966
H -1.169 -0.042 -3.307

20
transition state, 31 kcal/mol above the reactant
C 2.057 1.303 0.045
N 1.029 1.918 -0.628
C 0.041 1.061 -0.430
C 0.337 0.350 0.770
O -0.146 -0.910 0.958
C -0.311 -1.269 2.327
O -0.663 -2.601 2.400
C -1.130 0.870 -1.331
C -0.833 -0.150 -2.430
H 2.399 0.343 -0.312
H 2.805 1.918 0.539
H 0.451 0.950 1.666
H -1.131 -0.698 2.761
H 0.624 -1.053 2.852
H 0.067 -3.126 2.068
H -1.993 0.546 -0.749
H -1.358 1.840 -1.776
H -0.602 -1.124 -1.998
H 0.019 0.172 -3.027
H -1.691 -0.267 -3.090

20
product, +2 kcal/mol relative to the reactant
C 1.576 1.200 0.585
N 0.988 1.871 -0.616
C -0.107 1.196 -0.501
C 0.218 0.473 0.780
O 0.171 -0.927 0.706
C 0.595 -1.524 1.913
O 0.508 -2.899 1.791
C -1.292 1.195 -1.393
C -1.448 -0.143 -2.117
H 2.392 0.533 0.312
H 1.893 1.895 1.361
H -0.350 0.834 1.645
H -0.071 -1.237 2.730
H 1.617 -1.195 2.136
H 1.098 -3.174 1.086
H -2.183 1.394 -0.794
H -1.177 2.012 -2.105
H -1.561 -0.960 -1.406
H -0.572 -0.348 -2.730
H -2.323 -0.124 -2.765

Bond lengths, start to saddle to product (Å; atoms in order): C1–C4 2.86, 2.10, 1.55


C/C(N)=C(/CS)N(O)[SiH3] → C/C(N)=C(/CS)N[SiH2]O

21
reactant, positions in Å
C 0.585 1.947 -1.226
C 0.961 0.550 -0.855
N 2.027 0.039 -1.587
C 0.252 -0.183 0.032
C 0.559 -1.611 0.348
S -0.613 -2.777 -0.452
N -0.935 0.355 0.575
O -2.091 0.214 -0.295
Si -1.451 0.317 2.218
H 1.460 2.597 -1.184
H 0.202 1.969 -2.247
H -0.182 2.324 -0.560
H 2.487 -0.773 -1.216
H 2.681 0.731 -1.909
H 1.574 -1.910 0.097
H 0.426 -1.808 1.413
H -0.347 -2.394 -1.706
H -2.185 -0.743 -0.408
H -2.404 1.414 2.451
H -0.230 0.495 3.030
H -2.104 -0.957 2.602

21
transition state, 11 kcal/mol above the reactant
C 0.693 1.944 -1.412
C 0.987 0.550 -0.969
N 1.914 -0.106 -1.689
C 0.336 -0.042 0.109
C 0.611 -1.478 0.463
S -0.473 -2.647 -0.439
N -0.574 0.692 0.751
O -2.346 0.170 0.335
Si -1.574 0.272 2.136
H 1.596 2.552 -1.352
H 0.359 1.934 -2.450
H -0.079 2.370 -0.785
H 2.206 -1.036 -1.451
H 2.429 0.374 -2.403
H 1.652 -1.767 0.322
H 0.376 -1.647 1.512
H -0.180 -2.205 -1.668
H -2.188 -0.726 -0.002
H -2.604 1.252 2.513
H -0.531 0.484 3.208
H -1.934 -1.148 2.390

21
product, -83 kcal/mol relative to the reactant
C 1.287 2.027 -0.791
C 1.271 0.558 -0.514
N 2.370 -0.125 -1.093
C 0.381 -0.065 0.282
C 0.473 -1.534 0.518
S -0.617 -2.524 -0.580
N -0.677 0.590 0.953
O -3.235 -0.313 0.054
Si -2.240 -0.025 1.322
H 2.171 2.490 -0.348
H 1.324 2.209 -1.867
H 0.410 2.542 -0.411
H 2.188 -1.089 -1.323
H 2.705 0.347 -1.920
H 1.493 -1.891 0.414
H 0.140 -1.784 1.524
H -0.239 -1.933 -1.719
H -2.955 -1.051 -0.493
H -2.885 1.038 2.102
H -0.614 1.595 0.915
H -2.073 -1.269 2.096

Changing bonds at start, saddle and product (Å; atoms numbered as listed): N7–O8 1.45, 1.89, 2.86; Si9–H20 1.48, 1.51, 2.33; N7–H20 2.56, 2.47, 1.01; O8–Si9 2.60, 1.96, 1.64


CCN(C)/C=C/SC → C/N=C/CSC.C=C (loss of ethylene)

21
reactant, positions in Å
C -1.175 -0.221 1.127
C -0.064 0.143 0.458
N 0.001 0.691 -0.802
C -1.251 1.101 -1.398
C 1.163 1.531 -1.081
S -1.048 -0.956 2.715
C -1.093 -2.715 2.293
C 2.434 0.716 -1.239
H -2.166 -0.065 0.724
H 0.896 -0.016 0.931
H -1.947 0.264 -1.392
H -1.077 1.400 -2.429
H -1.718 1.934 -0.856
H 0.956 2.060 -2.010
H 1.290 2.292 -0.303
H -1.051 -3.264 3.233
H -0.236 -2.979 1.682
H -2.013 -2.967 1.774
H 3.280 1.370 -1.452
H 2.668 0.157 -0.335
H 2.323 0.007 -2.056

21
transition state, 57 kcal/mol above the reactant
C -0.949 -0.803 0.556
C -0.935 0.605 0.608
N -1.066 1.277 -0.509
C -0.968 2.725 -0.391
C 0.569 0.734 -1.675
S -0.737 -1.714 2.066
C 0.858 -2.510 1.780
C 0.988 -0.555 -1.325
H -1.619 -1.248 -0.171
H -0.595 1.091 1.529
H -1.961 3.136 -0.212
H -0.604 3.144 -1.328
H -0.305 3.045 0.420
H -0.024 0.894 -2.560
H 1.133 1.588 -1.328
H 1.059 -3.122 2.656
H 1.648 -1.771 1.671
H 0.821 -3.151 0.901
H 1.928 -0.653 -0.795
H 0.162 -0.865 -0.299
H 0.767 -1.363 -2.011

21
product, +17 kcal/mol relative to the reactant
C -1.292 -0.969 0.262
C -0.963 0.486 0.329
N -1.655 1.348 -0.289
C -1.254 2.734 -0.148
C 1.449 0.439 -1.945
S -1.412 -1.714 1.908
C 0.341 -1.970 2.238
C 2.124 -0.707 -1.963
H -2.254 -1.098 -0.228
H -0.102 0.771 0.946
H -2.084 3.298 0.276
H -1.052 3.148 -1.135
H -0.371 2.864 0.485
H 0.486 0.540 -2.427
H 1.842 1.316 -1.448
H 0.416 -2.421 3.225
H 0.888 -1.031 2.241
H 0.772 -2.646 1.502
H 3.086 -0.803 -1.478
H -0.534 -1.514 -0.305
H 1.736 -1.583 -2.465

Changing bonds at start, saddle and product (Å; atoms numbered as listed): N3–C5 1.46, 2.08, 3.63; C8–H20 1.09, 1.35, 3.23; C1–H20 4.13, 1.40, 1.09